Calculated reaction path (gas phase, no zero-point energy; ±0.5 kcal/mol)

CC(N)CCP → C=CC(C)N.P

18
reactant, positions in Å
C -1.51 -0.76 1.52
C -0.52 0.05 0.70
N 0.55 0.51 1.59
C -0.04 -0.76 -0.51
C 0.98 -0.04 -1.39
P 0.29 1.53 -2.12
H -1.02 -1.65 1.94
H -2.34 -1.09 0.91
H -1.89 -0.17 2.35
H -1.03 0.95 0.34
H 1.20 1.11 1.09
H 1.09 -0.28 1.93
H 0.40 -1.70 -0.15
H -0.91 -1.03 -1.11
H 1.90 0.16 -0.84
H 1.24 -0.67 -2.23
H 1.46 1.94 -2.78
H 0.50 2.38 -1.01

18
transition state, 71.6 kcal/mol above the reactant
C -1.38 -0.36 1.31
C 0.01 0.12 0.94
N 0.90 -0.16 2.07
C 0.48 -0.49 -0.38
C 1.58 0.11 -1.03
P -0.62 0.69 -2.66
H -1.39 -1.45 1.43
H -2.10 -0.10 0.54
H -1.70 0.08 2.25
H -0.01 1.20 0.81
H 1.86 0.07 1.81
H 0.89 -1.14 2.28
H 0.49 -1.58 -0.38
H -0.49 -0.30 -1.16
H 1.86 1.14 -0.82
H 2.18 -0.43 -1.75
H -1.65 1.40 -3.36
H -0.55 1.69 -1.66

18
product, 22.8 kcal/mol relative to the reactant
C -1.08 -0.24 1.29
C 0.40 0.10 1.17
N 1.07 -0.28 2.42
C 1.01 -0.55 -0.03
C 1.62 0.11 -1.02
P -1.21 0.75 -3.03
H -1.20 -1.33 1.36
H -1.63 0.11 0.42
H -1.50 0.21 2.19
H 0.50 1.18 1.07
H 2.07 -0.15 2.33
H 0.92 -1.27 2.60
H 0.95 -1.63 -0.07
H -1.73 -0.24 -2.17
H 1.69 1.19 -1.01
H 2.06 -0.40 -1.86
H -2.49 1.20 -3.44
H -1.11 1.72 -2.00

Bond lengths, start to saddle to product (Å; atoms in order): C4-H14 1.09, 1.27, 3.49; C5-P6 1.86, 2.79, 3.53; P6-H14 3.00, 1.80, 1.41


CO[C@@]12ON[C@@H]1[C@H]2N → COC(=O)C(N)C=N

16
reactant, positions in Å
C -0.59 -0.84 -2.06
O -0.94 0.15 -1.10
C -0.48 -0.13 0.14
O -0.95 -1.31 0.77
N 0.39 -1.49 1.40
C 0.86 -0.25 0.80
C -0.10 0.92 1.12
N 0.20 2.20 0.57
H -1.07 -1.79 -1.83
H 0.49 -0.98 -2.09
H -0.94 -0.47 -3.02
H 0.20 -1.36 2.40
H 1.88 -0.11 0.49
H -0.60 0.90 2.08
H -0.01 2.25 -0.41
H 1.16 2.48 0.73

16
transition state, 20.6 kcal/mol above the reactant
C -1.16 0.88 1.86
O -1.19 0.10 0.65
C -0.24 0.37 -0.23
O 0.11 1.67 -0.38
N 1.71 1.03 -0.83
C 1.36 -0.27 -0.51
C 0.09 -0.66 -1.23
N -0.51 -1.95 -1.01
H -0.19 0.78 2.33
H -1.35 1.93 1.63
H -1.94 0.48 2.49
H 1.53 1.23 -1.81
H 1.89 -0.82 0.25
H 0.06 -0.33 -2.27
H 0.17 -2.69 -1.12
H -0.91 -2.01 -0.09

16
product, -87.7 kcal/mol relative to the reactant
C -1.58 0.84 1.94
O -0.88 0.02 0.99
C -0.47 0.67 -0.11
O -0.63 1.84 -0.30
N 2.76 -0.05 -0.98
C 1.67 -0.50 -0.50
C 0.27 -0.26 -1.05
N -0.49 -1.49 -1.23
H -0.94 1.65 2.27
H -2.47 1.25 1.48
H -1.83 0.18 2.76
H 2.58 0.54 -1.79
H 1.72 -1.14 0.38
H 0.35 0.26 -2.00
H 0.04 -2.15 -1.79
H -0.67 -1.93 -0.33

Changing bonds at start, saddle and product (Å; atoms numbered as listed): C3-C6 1.50, 1.75, 2.47; O4-N5 1.49, 1.79, 3.94